Isomers by computed energy, kcal/mol (gas phase, electronic energies; best shapes found; from a machine-learned potential, ±0.6 kcal/mol)

| isomer | energy |
|---|---|
| CC#CCC(=O)N(C)C | 0.0 |
| C=C=C=CC(O)N(C)C | 37.7 |
| CC#C[C@@H]1O[C@H]1N(C)C | 40.8 |
| CC1=C=CC(N(C)C)O1 | 51.3 |
| CC=C=CO[C]N(C)C | 52.1 |

| isomer | energy |
|---|---|
| C=C/C=C(\CC)NC | 0.0 |
| C/C=C\C(=C\C)NC | 4.2 |
| C=C/C(=C/CC)NC | 5.0 |
| CNC1=C[C@@H](C)[C@H]1C | 8.1 |
| C=C[CH-]/C(=C/C)[NH2+]C | 53.9 |

| isomer | energy |
|---|---|
| C[Si](C)(C)O/C=C/C#N | 0.0 |
| C[Si](C)(C)CC(=O)C#N | 18.5 |
| C[Si](C)(C)[C@@H]1O[C@@H]1C#N | 47.1 |

| isomer | energy |
|---|---|
| C#CC1COC(C)=C1Cl | 0.0 |
| C#CC#CC(C)(Cl)OC | 28.7 |
| C=C=C=C1CC1(Cl)OC | 46.0 |

| isomer | energy |
|---|---|
| CC1=C[C@@H](F)[C@@H](N)[C@@H]1ON | 0.0 |
| C=C1C[C@@H](F)[C@@H](N)[C@@H]1ON | 3.3 |
| C/C(=C/ON)CC(F)C=N | 14.0 |
| C/C(=C/ON)C/C(F)=C\N | 15.9 |
| C/C(=C/C(F)C=N)CON | 19.1 |

| isomer | energy |
|---|---|
| NC(=O)CC(=O)c1ccc(C(F)(F)F)cc1 | 0.0 |
| NC(=O)[C@@H]1O[C@H]1c1ccc(C(F)(F)F)cc1 | 25.1 |
| N=C(O)[C@@H]1O[C@H]1c1ccc(C(F)(F)F)cc1 | 37.6 |